Addition, calculated (gas phase, electronic energies; relative to separate molecules; closed-shell steps only)

barrier, reaction energy in kcal/mol
C=P.O=C=NCCl → CPC(=O)/N=C\Cl: 25 ± 1, -19 ± 1
C=CO.O=C=NCCO → O=C(CCO)/N=C\CO: 38 ± 1, -10 ± 1
C=CC(=C)OC.CN=C=O → C=CC(CC(=O)N=C)OC: 41 ± 1, -3 ± 1
CN=C=O.NO → C/N=C(/O)ON: 43 ± 1, 2 ± 1
N#CCCN=C=O.[SiH4] → O=C=NCC/C=N/[SiH3]: 51 ± 1, -23 ± 1
C=CC(=C)OC.CN=C=O → CO/C(C)=C/CCN=C=O: 53 ± 2, -23 ± 1
C1=CCC=C1.O=C=NCF → O=C=N[C@H](F)[C@@H]1C=CCC1: 54 ± 1, -24 ± 1
C=CC=C.CCN=C=O → C=C=CC/C(O)=N\CC: 59 ± 1, 10 ± 1
F.O=C=NCc1ccc(Cl)cc1 → O=C=NCC1=CC=C(Cl)C(F)C1: 65 ± 1, 19 ± 1
C#N.CCCN=C=O → CCC(C=N)N=C=O: 93 ± 1, -10 ± 1